Lowest calculated barriers found (electronic energies, gas phase; relative to separate molecules; products apart, ions in contact; closed-shell steps only)

reaction, barrier, reaction energy (kcal/mol)
CC[C@H]1C[C@](S)(CF)O1 -> CCC(O)CC(=S)CF | 36.9 ± 0.6 | -7.4 ± 0.6
CC[C@H]1C[C@](S)(CF)O1 -> CCC(C)OC(=S)CF | 68.1 ± 0.6 | -13.3 ± 0.6
CC[C@H]1C[C@](S)(CF)O1 -> CCC1CC(=S)O1.CF | 82.7 ± 0.6 | 9.6 ± 0.6
CC[C@H]1P(C)[C@@]1(C)F -> CC/C(PC)=C(/C)F | 60.7 ± 2.1 | -3.1 ± 0.6
CC[C@H]1P(C)[C@@]1(C)F -> C=P[C@H](CC)[C@H](C)F | 61.9 ± 2.1 | 2.6 ± 0.6
CC[C@H]1P(C)[C@@]1(C)F -> C=C1C(CC)P1C.F | 63.3 ± 0.6 | 19.6 ± 0.6
CC[C@H]1P(C)[C@@]1(C)F -> CC/C(=P\C)C(C)F | 66.0 ± 0.6 | -0.7 ± 0.6
CC[C@H]1P(C)[C@@]1(C)F -> CCC1P(F)C1(C)C | 70.6 ± 0.7 | -23.9 ± 0.6
C/C(=[NH+]/P(C)C)OC(C)(C)C -> C/C(=[NH+]/P(C)C)OCC(C)C | 40.6 ± 0.8 | 3.5 ± 0.8
CNC1(CO)CC=C1C -> C=C/C(C)=C(\CO)NC | 28.0 ± 0.6 | -7.3 ± 0.6
CNC1(CO)CC=C1C -> C=C/C(C)=C(/CO)NC | 38.0 ± 0.6 | -7.1 ± 0.6
CNC1(CO)CC=C1C -> C=O.CNC1=C(C)CC1 | 46.7 ± 0.6 | 17.1 ± 0.6
CNC1(CO)CC=C1C -> C=N.CC1=C(CO)CC1 | 58.0 ± 0.6 | 19.2 ± 0.6
CNC1(CO)CC=C1C -> CN[C@]12CC[C@@]1(C)OC2 | 67.0 ± 0.7 | 6.3 ± 0.6
CNC1(CO)CC=C1C -> C/C=C/C/C(CO)=N/C | 71.6 ± 2.1 | -7.7 ± 0.6
CNC1(CO)CC=C1C -> C[NH2+]C1([CH-]O)CC=C1C | 73.3 ± 0.6 | 67.8 ± 0.6
CNC1(CO)CC=C1C -> CN[C@]12CO[C@H](C1)[C@@H]2C | 75.1 ± 0.7 | 0.3 ± 0.6
CNC1(CO)CC=C1C -> C=O.CNC1CC=C1C | 99.2 ± 0.6 | 22.5 ± 0.6
C=C(O)[BH-](CC)[O+]1C(C)C1(C)C -> C=C(O)BOC(C)(C)C(C)CC | 49.3 ± 0.9 | -48.2 ± 0.8
CN(C(F)=S)P1COC1O -> C=PN(C)C(F)=S.O=CO | 35.3 ± 0.7 | -8.4 ± 0.7
CN(C(F)=S)P1COC1O -> CN(C(F)=S)P(C=O)CO | 41.8 ± 0.7 | -6.2 ± 0.7
CN(C(F)=S)P1COC1O -> CN(PCOC=O)C(F)=S | 47.4 ± 0.7 | -20.3 ± 0.7
CN(C(F)=S)P1COC1O -> C=O.CN(/P=C/O)C(F)=S | 55.3 ± 0.7 | 20.6 ± 0.7
C/C(O)=N/C(C)(C)C=S -> CC1=NC(C)(C)C(S)O1 | 41.2 ± 0.6 | -14.7 ± 0.6
C/C(O)=N/C(C)(C)C=S -> C=S.CC(=O)N=C(C)C | 52.2 ± 0.7 | 15.5 ± 0.6
C/C(O)=N/C(C)(C)C=S -> C.CC(=O)/N=C(\C)C=S | 56.2 ± 0.6 | 8.4 ± 0.6
C/C(O)=N/C(C)(C)C=S -> C=C(O)NC(C)(C)C=S | 70.2 ± 0.7 | 11.0 ± 0.6
C/C(O)=N/C(C)(C)C=S -> C.CC(C)(C=S)N=C=O | 84.2 ± 0.6 | 0.0 ± 0.6
[C]1C=CCN1 -> C=CC=C=N | 30.5 ± 0.3 | -12.6 ± 0.4
[C]1C=CCN1 -> C1=CCN=C1 | 44.3 ± 0.3 | -35.0 ± 0.3
[C]1C=CCN1 -> C1=C[C@@H]2N[C@H]12 | 75.8 ± 0.3 | 24.8 ± 0.3
CS/C(C)=N/C(C)=O -> C=C(/N=C(/C)O)SC | 31.1 ± 0.6 | 12.4 ± 0.6
CS/C(C)=N/C(C)=O -> CC(=O)N(C)C(C)=S | 61.7 ± 0.6 | -0.2 ± 0.6
CS/C(C)=N/C(C)=O -> C=C([O-])/[NH+]=C(\C)SC | 64.4 ± 0.6 | 36.0 ± 0.6
CS/C(C)=N/C(C)=O -> C=C(O)/N=C(\C)SC | 69.3 ± 0.6 | 17.1 ± 0.6
CS/C(C)=N/C(C)=O -> C.C=C(N=C=O)SC | 74.6 ± 0.6 | 18.3 ± 0.6
CS/C(C)=N/C(C)=O -> CC#N.CC#[O+].C[S-] | 83.6 ± 2.1 | 76.3 ± 2.1
CCC(C)(C)C(NN)OC -> CCC(C)(C)/C=N/N.CO | 56.1 ± 0.7 | 8.4 ± 0.7
CCC(C)(C)C(NN)OC -> CCC(C)C.CO/C=N\N | 100.9 ± 0.7 | 9.6 ± 0.7
CCC(C)(C)C(NN)OC -> C.CCC(C)(C)C(=O)NN | 105.2 ± 0.7 | -21.3 ± 0.7
CC/C=N/NN.CONC(N)F -> CC.CON(/C=N/NN)C(N)F | 107.5 ± 0.9 | 3.2 ± 0.8
C=C(Br)N(C)/N=C/C -> C/N=C(/C)Br.CC#N | 29.9 ± 0.6 | -29.5 ± 0.6
C=C(Br)N(C)/N=C/C -> C=CNN(C)C(=C)Br | 69.7 ± 0.6 | 10.9 ± 0.6